Easiest reactions found, calculated (gas phase, no zero-point energy; reactants and products apart; closed-shell steps only)

reaction, barrier, reaction energy (kcal/mol)
COC(=C=C1CP1)ON -> COC#CC1=PC1.NO | 60.7 ± 0.6 | 22.5 ± 0.6
COC1=CC(=O)NC1=O.[CH2-][S+](C)C -> COC1(C[S+](C)C)C=C([O-])NC1=O | 6.3 ± 0.9 | -12.4 ± 0.9
C=CN(CC)S/C(CC)=N\C -> C/C=N/S/C(CC)=N\C.C=C | 55.0 ± 0.8 | 16.0 ± 0.8
C=CN(CC)S/C(CC)=N\C -> C=C.C=CNS/C(CC)=N\C | 82.3 ± 0.8 | 23.0 ± 0.8
C[C@]1(ON)[C@@H]2C(=O)O[C@@H]21 -> CC(C=O)(C=C=O)ON | 24.0 ± 0.7 | -11.0 ± 0.6
C[C@]1(ON)[C@@H]2C(=O)O[C@@H]21 -> CC1(ON)C=C1.O=C=O | 53.3 ± 0.6 | 0.2 ± 0.6
CCSC1(N)CSP1 -> C=C(N)[S+](CC)P[S-] | 41.3 ± 2.1 | 10.0 ± 0.6
CCSC1(N)CSP1 -> CCS.NC1=PSC1 | 47.1 ± 0.6 | 12.2 ± 0.6
CCSC1(N)CSP1 -> CCS.N=C1CSP1 | 53.4 ± 0.6 | 18.0 ± 0.6
CCSC1(N)CSP1 -> CCSC1(PN)CS1 | 56.6 ± 0.6 | 0.3 ± 0.6
CCSC1(N)CSP1 -> C=S.CCSC(N)=P | 58.7 ± 2.1 | 35.7 ± 0.6
O=CCC/C(O)=N/O -> O=C1CCC(O)N1O | 41.7 ± 0.6 | -12.9 ± 0.6
O=CCC/C(O)=N/O -> ONC1(O)CC=CO1 | 46.5 ± 0.6 | 11.3 ± 0.6
O=CCC/C(O)=N/O -> OC1=CCC(O)N1O | 48.4 ± 0.6 | 11.0 ± 0.6
O=CCC/C(O)=N/O -> O/N=C1/CCC(O)O1 | 48.5 ± 0.6 | -1.0 ± 0.6
O=CCC/C(O)=N/O -> O=CCCC(=O)NO | 59.7 ± 0.6 | -3.7 ± 0.6
O=CCC/C(O)=N/O -> O=CC/C=C(\O)NO | 70.0 ± 0.6 | 20.7 ± 0.6
O=CCC/C(O)=N/O -> O/C=C/C/C(O)=N/O | 70.2 ± 0.6 | 9.0 ± 0.6